Loss of hydrogen bromide, calculated barrier (electronic energies, gas phase; closed-shell steps only; machine-learned potential)

barrier in kcal/mol
NC(Cl)(Br)SCO → Br.N=C(Cl)SCO: 22 ± 1
C=C1COCC1Br → Br.C=C1C=COC1: 51 ± 2
CN1CCC=C(Br)CC1 → Br.CN1CC=C=CCC1: 72 ± 1
COC(C)(O)Br → Br.C=C(O)OC: 23 ± 1
COC(O)(Br)CS(C)(=O)=O → Br.COC(=O)CS(C)(=O)=O: 18 ± 1
COC(O)CBr → Br.COC(C)=O: 53 ± 1